Calculated reaction energies (gas phase, no zero-point energy; products apart; closed-shell steps only; ±3 kJ/mol)

Start: NCC1=COCN1
→ NCC1(C=O)CN1: energy change 12 kJ/mol  ([1,3] shift of a group)


Start: NC1NNC(=C=CO)O1
→ N=CNNC(=O)/C=C\O: energy change -192 kJ/mol
→ NC1N[NH2+]C(=C=C[O-])O1: energy change 139 kJ/mol  ([1,5] hydrogen shift)
→ NC1NN/C(=C\C=O)O1: energy change -148 kJ/mol  ([1,3] hydrogen shift)
→ C#CC1=NNC(N)O1.O: energy change 14 kJ/mol  (loss of water)
→ NC(O)NNC#CC=O: energy change 32 kJ/mol
→ NC1NN=C(/C=C/O)O1: energy change -149 kJ/mol  ([1,3] hydrogen shift)


Start: [SiH3][C@]1(S)CNC[C@H]1PS
→ CNCC(PS)C([SiH3])=S: energy change 51 kJ/mol
→ [SiH3]C(=S)CNCCPS: energy change 56 kJ/mol
→ [SiH3]C1(SPS)CCNC1: energy change -50 kJ/mol
→ C=NCC(PS)[C-]([SiH3])[SH2+]: energy change 268 kJ/mol
→ [SiH3]C1(S)CNCP(S)C1: energy change -38 kJ/mol